Calculated reactions (gas phase, electronic energies; products apart; closed-shell steps only)

reactant: CN1C(=O)C[NH:1][SiH]1[CH3:2]
product: CN1C(=O)C[NH2+:1][SiH]1[CH2-:2]
bonds: broken C2–H3; formed N1–H3
reaction energy: 48.8 ± 0.6 kcal/mol
barrier: 64.8 ± 0.6 kcal/mol

reactant: CN1C(=[O:1])[CH2:2]N[SiH]1C
product: CN1C([OH:1])=[CH:2]N[SiH]1C
bonds: broken C2–H3; formed O1–H3
reaction energy: 30.8 ± 0.6 kcal/mol
barrier: 75.8 ± 0.6 kcal/mol

reactant: C[N:1]1[C:2](=O)CN[SiH:3]1C
product: C/[N:1]=[Si:3](\C)NC[CH:2]=O
bonds: broken N1–C2, Si3–H4; formed C2–H4
reaction energy: 52.7 ± 0.6 kcal/mol
barrier: 81.2 ± 0.6 kcal/mol

reactant: CN1C(=O)C[NH:1][SiH:2]1[CH3:3]
product: CN1C(=O)C[N:1]=[SiH:2]1.[CH4:3]
bonds: broken N1–H4, Si2–C3; formed C3–H4
reaction energy: 58.5 ± 0.6 kcal/mol
barrier: 88.3 ± 0.6 kcal/mol

reactant: C[SiH]1N[CH2:3][C:2](=O)[N:1]1C
product: C[SiH](N[CH:3]=[C:2]=O)[NH:1]C
bonds: broken N1–C2, C3–H4; formed N1–H4
reaction energy: 39.6 ± 0.6 kcal/mol
barrier: 89.2 ± 0.6 kcal/mol

---

reactant: C[C:1]1(C#[C:2]F)CC[O:3]1
product: C[C:1]1=C=[C:2](F)[O:3]CC1
bonds: broken C1–O3; formed C2–O3
reaction energy: -19.6 ± 0.6 kcal/mol
barrier: 45.9 ± 0.6 kcal/mol

reactant: C[C:1]1(C#[C:2]F)C[CH2:3][O:4]1
product: C[C:1](=C=[CH:2]F)C[CH:3]=[O:4]
bonds: broken C1–O4, C3–H5; formed C2–H5
reaction energy: -33.3 ± 0.6 kcal/mol
barrier: 51.8 ± 0.6 kcal/mol

reactant: C[C:1]1(C#CF)[CH2:2][CH2:3][O:4]1
product: C[C:1](C#CF)=[CH2:2].[CH2:3]=[O:4]
bonds: broken C1–O4, C2–C3
reaction energy: 9.3 ± 0.6 kcal/mol
barrier: 55.2 ± 2.1 kcal/mol

reactant: C[C:1]1(C#CF)[CH2:2][CH2:3][O:4]1
product: C[C:1](C#CF)=[O:4].[CH2:2]=[CH2:3]
bonds: broken C1–C2, C3–O4
reaction energy: 4.4 ± 0.6 kcal/mol
barrier: 66.2 ± 0.6 kcal/mol

---

reactant: C[CH:1]([SiH3:2])[CH2:3][SH:4]
product: C[CH:1]=[CH2:3].[SiH3:2][SH:4]
bonds: broken C1–Si2, C3–S4; formed Si2–S4
reaction energy: 4.6 ± 0.4 kcal/mol
barrier: 54.9 ± 0.3 kcal/mol

reactant: CC(C[SH:2])[SiH3:1]
product: CC1C[S:2][SiH2:1]1.[H:3][H:4]
bonds: broken Si1–H3, S2–H4; formed Si1–S2, H3–H4
reaction energy: 7.4 ± 0.3 kcal/mol
barrier: 55.4 ± 0.3 kcal/mol

reactant: C[CH:1]([SiH3])[CH2:2][SH:3]
product: C[C:1]([SiH3])=[CH2:2].[SH2:3]
bonds: broken C1–H4, C2–S3; formed S3–H4
reaction energy: 18.3 ± 0.4 kcal/mol
barrier: 69.5 ± 0.4 kcal/mol

reactant: C[CH:1](C[SH:3])[SiH3:2]
product: C[CH2:1]C[S:3][SiH3:2]
bonds: broken C1–Si2, S3–H4; formed C1–H4, Si2–S3
reaction energy: -16.2 ± 0.3 kcal/mol
barrier: 70.4 ± 0.4 kcal/mol

reactant: C[CH:1]([SiH3:2])[CH2:3][SH:4]
product: C[CH:1]([CH2:3][SiH3:2])[SH:4]
bonds: broken C1–Si2, C3–S4; formed C1–S4, Si2–C3
reaction energy: -2.4 ± 0.3 kcal/mol
barrier: 76.1 ± 0.4 kcal/mol

reactant: CC([SiH3])[CH2:1][SH:2]
product: CC([SiH3])[CH:1]=[S:2].[H:3][H:4]
bonds: broken C1–H3, S2–H4; formed H3–H4
reaction energy: 31.3 ± 0.4 kcal/mol
barrier: 81.9 ± 0.3 kcal/mol